Lowest calculated barriers found (gas phase, electronic energies; reactants and products apart; closed-shell steps only)

CC(Cl)OCBr
1. C=COCBr.Cl; activation energy 46 ± 1 kcal/mol   reaction energy 23 ± 1 kcal/mol  (loss of hydrogen chloride)
2. C=O.CC(Cl)Br; activation energy 70 ± 1 kcal/mol   reaction energy 19 ± 1 kcal/mol  (loss of formaldehyde)
3. C=CCl.OCBr; activation energy 74 ± 1 kcal/mol   reaction energy 23 ± 1 kcal/mol
4. CC=O.ClCBr; activation energy 77 ± 1 kcal/mol   reaction energy 15 ± 1 kcal/mol  (loss of acetaldehyde)
5. ClCCOCBr; activation energy 77 ± 1 kcal/mol   reaction energy 6 ± 1 kcal/mol
6. Br.ClC1CCO1; activation energy 85 ± 1 kcal/mol   reaction energy 25 ± 1 kcal/mol  (loss of hydrogen bromide)

COP1=[O+]OC(=O)C=1[S-].CSC1CC1
1. COP1=[O+]O[C@@](O)([C@H]2C[C@H]2SC)C=1[S-]; activation energy 75 ± 1 kcal/mol   reaction energy -14 ± 1 kcal/mol  (addition)

N/C(=C/F)C1CC1
1. N=C(CF)C1CC1; activation energy 59 ± 1 kcal/mol   reaction energy -7 ± 1 kcal/mol  ([1,3] hydrogen shift)
2. C=C/C=C(/N)CF; activation energy 62 ± 2 kcal/mol   reaction energy -12 ± 1 kcal/mol
3. [NH3+]/C(=C/F)[C-]1CC1; activation energy 80 ± 1 kcal/mol   reaction energy 74 ± 1 kcal/mol  ([1,3] hydrogen shift)
4. NC1=CC1CCF; activation energy 109 ± 1 kcal/mol   reaction energy 21 ± 1 kcal/mol